Isomers by computed energy, kcal/mol (gas phase, no zero-point energy; best shapes found; from a machine-learned potential)

| isomer | energy |
|---|---|
| CC1=NNCO1 | 0.0 |
| CC1N=NCO1 | 5.1 ± 0.4 |
| C1=NNCOC1 | 12.4 ± 0.4 |
| C1NN2CC2O1 | 36.8 ± 0.4 |
| C=[NH+][N-]CC=O | 37.2 ± 0.5 |
| C=[O+][CH-]CN=N | 80.8 ± 0.4 |
| [CH-]1C2OC[NH2+]N12 | 96.5 ± 0.4 |

---

| isomer | energy |
|---|---|
| C=C/C=C/C#CC | 0.0 |
| CC1=C=CC=CC1 | 13.7 ± 0.3 |
| CC#CC1C=CC1 | 15.1 ± 0.3 |
| C=C=C=CCC=C | 17.9 ± 0.3 |
| CC=C=CC1C=C1 | 39.8 ± 0.3 |

---

| isomer | energy |
|---|---|
| CN(C)CC1C=NO1 | 0.0 |
| CN(C)C/C=C/N=O | 0.3 ± 0.6 |
| CN(C)C/C=C\N=O | 1.4 ± 0.6 |
| [C-]#[N+]OCCN(C)C | 19.6 ± 0.6 |
| CN(C)CC1[C]NO1 | 38.7 ± 0.6 |

---

| isomer | energy |
|---|---|
| C=C(C)[SiH2]C(=C)SC=O | 0.0 |
| C=C(C)[SiH2]C(=S)CC=O | 6.6 ± 0.6 |
| C=C(SC=O)[Si@H]1C[C@H]1C | 10.2 ± 0.6 |
| C[C@]12CC[C@@]1(SC=O)[SiH2]2 | 18.8 ± 0.6 |

---

| isomer | energy |
|---|---|
| CC1CC=C([SiH3])OC(=O)C1 | 0.0 |
| C=CC[C@H]1O[SiH2][C@H](C=C)O1 | 2.4 ± 0.7 |
| C=CCC(=O)C/C=C\O[SiH3] | 4.1 ± 0.7 |
| C=CCC(=O)OC/C=C/[SiH3] | 17.1 ± 0.7 |
| C=CCC1(O)CC=C([SiH3])O1 | 18.6 ± 0.7 |
| C=CCC(=O)OC([SiH3])C=C | 21.6 ± 0.7 |
| C=C/C=C(\O)OC([SiH3])C=C | 43.5 ± 0.7 |

---

| isomer | energy |
|---|---|
| CC[C@H]1CC[C@@](C)(O)SS1 | 0.0 |
| CCC(CC)SSC(C)=O | 4.0 ± 0.7 |
| C[C@H]1CC[C@@](C)(O)SSC1 | 4.1 ± 0.7 |
| CCC(CCC(C)=O)SS | 7.7 ± 0.7 |
| CC/C=C/CC(C)(O)[SH]=S | 38.3 ± 0.7 |
| CCC(C/C=C(/C)O)[SH]=S | 39.0 ± 0.7 |